Loss of methanol, calculated (gas phase, electronic energies; products apart, ions in contact; closed-shell steps only; machine-learned potential, ±0.6 kcal/mol)

(barrier, reaction energy; kcal/mol)
C=NC(S)(CNCCl)OC → C=NC(=S)CNCCl.CO: 40, 11
CNCC(S)OC → CN/C=C\S.CO: 75, 12
CC/C=C(\Cl)C(O)OC → C/C=C/C(Cl)=C\O.CO: 84, 20
COC1CC(=O)C(=O)O1 → CO.O=C1C=COC1=O: 59, 22
CO[C@](F)(S)[C@@](C)(Br)OC → CO.COC(C)(Br)C(F)=S: 38, 18
C=CCOC([O-])(O)OC → C=CCOC(=O)[O-].CO: 11, -29